Computed barriers and reaction energies (electronic energies, gas phase; products apart)

C1C[N:2]([S:3][CH3:4])C(=[CH2:1])P2[SiH2]C12>>C1C[N:2]=C([CH3:1])P2[SiH2]C12.[S:3]=[CH2:4]
broken N2–S3, C4–H5; formed C1–H5
barrier 36.5 ± 0.7 kcal/mol; reaction energy 9.9 ± 0.7 kcal/mol

CSN1C[CH2:2][CH:3]2[SiH2][P:4]2C1=[CH2:1]>>CSN1C[CH:2]=[CH:3][SiH2][P:4]=C1[CH3:1]
broken C2–H5, C3–P4; formed C1–H5
barrier 45.2 ± 0.8 kcal/mol; reaction energy -6.8 ± 0.7 kcal/mol

CS[N:2]1C(=[CH2:1])P2[SiH2]C2[CH2:4][CH2:3]1>>CS/[N:2]=C(/P1[SiH2]C1[CH:4]=[CH2:3])[CH3:1]
broken N2–C3, C4–H5; formed C1–H5
barrier 62.8 ± 0.7 kcal/mol; reaction energy 1.9 ± 0.7 kcal/mol

C=C1P2[SiH2]C2[CH2:3][CH2:2][N:1]1SC>>C=C(P1[SiH2]C1[CH:3]=[CH2:2])[NH:1]SC
broken N1–C2, C3–H4; formed N1–H4
barrier 77.4 ± 0.8 kcal/mol; reaction energy 11.4 ± 0.7 kcal/mol


C=C/C(=C/C(P)=[S:1])[CH2:2]O>>C=CC(/C=C(/P)[SH:1])=[CH:2]/O
broken C2–H3; formed S1–H3
barrier 25.4 ± 0.6 kcal/mol; reaction energy -4.7 ± 0.6 kcal/mol

C=C/C(=C/C(P)=[S:1])[CH2:2][OH:3]>>C=CC(/C=C(/P)[S:1][OH:3])=[CH2:2]
broken C2–O3; formed S1–O3
barrier 53.3 ± 0.7 kcal/mol; reaction energy 9.9 ± 0.6 kcal/mol

C=C/[C:1](=C/C(P)=S)[CH2:2][OH:3]>>C=C/[CH:1]=C/C(P)=S.[CH2:2]=[O:3]
broken C1–C2, O3–H4; formed C1–H4
barrier 95.5 ± 0.6 kcal/mol; reaction energy 17.9 ± 0.6 kcal/mol


C=NC[CH:1]1[NH:2][O:3]1>>C=NC[C:1]([NH2:2])=[O:3]
broken C1–H4, N2–O3; formed N2–H4
barrier 38.5 ± 2.1 kcal/mol; reaction energy -71.3 ± 0.4 kcal/mol

C=N[CH2:1][CH:2]1[NH:3][O:4]1>>C=N[CH2:1][NH:3][CH:2]=[O:4]
broken C1–C2, N3–O4; formed C1–N3
barrier 38.9 ± 2.1 kcal/mol; reaction energy -61.6 ± 0.4 kcal/mol

N(=[CH2:1])[CH2:2][CH:3]1[NH:4][O:5]1>>N([CH2:1][O:5][CH:3]=[NH:4])=[CH2:2]
broken C2–C3, N4–O5; formed C1–O5
barrier 42.1 ± 0.5 kcal/mol; reaction energy -46.4 ± 0.4 kcal/mol

C=N[CH2:1][CH:2]1N[O:3]1>>C=N/[CH:1]=[CH:2]\N[OH:3]
broken C1–H4, C2–O3; formed O3–H4
barrier 71.1 ± 0.5 kcal/mol; reaction energy -9.8 ± 0.4 kcal/mol